Computed activation energies (gas phase, no zero-point energy; relative to separate molecules; closed-shell steps only)

product, barrier (kJ/mol)

**C[C@H]1O[C@]1(O)CCl**
CC(O)C(=O)CCl	170 ± 2
CC1OCC1=O.Cl	196 ± 2  (loss of hydrogen chloride)
CC(=O)C(O)CCl	202 ± 2
CC(O)/C(O)=C/Cl	226 ± 2
C=CC(O)(O)CCl	249 ± 2
C[C@H](Cl)[C@@]1(O)CO1	268 ± 2

* * *

**C/C(O)=C\C=C/S**
CC(O)/C=C\C=S	125 ± 2  ([1,5] hydrogen shift)
C[C@]1(O)C[C@@H]1C=S	156 ± 2
C=C(O)/C=C\CS	186 ± 2  ([1,5] hydrogen shift)
C[C@]1(O)C=C[C@H]1S	199 ± 2  (ring closure (ring of 4))
CC(=O)C/C=C\S	240 ± 2  ([1,3] hydrogen shift)
C/C(O)=C\CC=S	246 ± 2

* * *

**C=C(CN=N)CNC**
C=C(C)CNC.N#N	54 ± 3  (loss of nitrogen)
CNC=C1CNNC1	213 ± 3
C=[NH+]CC(=C)C[N-]N	220 ± 9  ([1,7] hydrogen shift)
C=C(/C=[NH+]\C)C[N-]N	240 ± 2  ([1,5] hydrogen shift)
CNCC1C=NNC1	301 ± 2

* * *

**OB(O)/C=C\C1CC1**
OB(O)C1C=CCC1	225 ± 9  ([1,3] shift of a group)
C=C/C=C\CB(O)O	239 ± 2
CCC1C=CB(O)O1	241 ± 3
OB1OC1CC1CC1	307 ± 2
OB1C=CCCCO1	311 ± 2

* * *

**OB(O)/C=C\OC(F)(F)F**
C#C.OB(O)OC(F)(F)F	227 ± 3  (loss of acetylene)
O=C(F)F.OB(O)/C=C\F	290 ± 3
C=COC(F)(F)F.O=BO	305 ± 3

* * *

**COS(C)(=O)=O.OO**
COS(C)(=O)(O)OO	178 ± 2  (addition)

* * *

**O=CSC=S**
S=CS.[C-]#[O+]	106 ± 2  (loss of carbon monoxide)
S=COC=S	139 ± 2  ([1,3] shift of a group)
O=CC1SS1	241 ± 8
O1S[C@H]2S[C@@H]12	298 ± 2

* * *

**FC1ON=C(Cl)C2=C1C2**
O=N/C(Cl)=C1/C/C1=C\F	97 ± 3  (ring opening)
O=N/C(Cl)=C1/C/C1=C/F	122 ± 3  (ring opening)
FC1=C2CC2=C(Cl)NO1	230 ± 3  ([1,5] hydrogen shift)

* * *

**C=CN(C)C.CS(=O)(=O)OCC1CO1**
C=S(=O)([O-])OCC1CO1.CC=[N+](C)C	139 ± 4  (hydrogen transfer between molecules)

* * *

**C=CC[C@](C)(P)[C@H](C)C(=C)C**
C=C(C)C(C)C(C)=P.C=CC	186 ± 3  (loss of propene)

* * *

**CS(=O)(=O)OCBr.FB(F)F**
CS(=O)(=O)OCF.FB(F)Br	150 ± 3
CS(=O)(=O)F.FB(F)OCBr	166 ± 3
CF.O=S(OCBr)OB(F)F	294 ± 4
CS1(O)(=[O+][B-](F)(F)F)OC1Br	302 ± 3

* * *

**Oc1cc(Br)ccn1**
O=c1cc(Br)cc[nH]1	159 ± 2  (hydrogen shift)
O=C1CC(Br)=CC=N1	310 ± 2  ([1,3] hydrogen shift)
OC1=NC=C=C(Br)C1	482 ± 2